Computed barriers for different R in [R]C1CO1 with hydrogen bromide (electronic energies, gas phase; relative to separate molecules; closed-shell steps only; lowest routes found; from a machine-learned potential, ±0.4 kcal/mol)

R = carboxy: Br.O=C(O)C1CO1 → COC(Br)C(=O)O

R,barrier relative to R = H / kcal/mol,reaction energy / kcal/mol
methylthio,-19.3,-23.3
methyl,-8.6,-26.0
H,0.0,-25.5
methoxycarbonyl,+2.1,-21.2
carboxy,+4.4,-19.1
(R = H: 52.8 kcal/mol)